Calculated barriers for different R in [R]CC(C)OC(=O)CCCl (gas phase, no zero-point energy; products apart; lowest routes found; from a machine-learned potential, ±0.8 kcal/mol)

R = difluoromethyl: CC(CC(F)F)OC(=O)CCCl → C=CCC(F)F.O=C(O)CCCl

barrier, reaction energy (kcal/mol)
R = methylthio, 52.0, +19.0
R = difluoromethyl, 53.3, +19.0
R = methyl, 53.0, +19.7
R = H, 51.8, +19.3
R = acetyl, 52.2, +19.8